Calculated reactions, lowest barriers found (gas phase, no zero-point energy; relative to separate molecules; from a machine-learned potential, ±0.6 kcal/mol)

From C#N.N#CCCCO

| product | reaction energy (kcal/mol) | barrier (kcal/mol) | kind |
|---|---|---|---|
| N=CN=C=CCCO | +17.5 | 47.6 | addition |
| N#CCCCOC=N | -9.5 | 54.7 | addition |
| C=NN=C=CCCO | +44.6 | 66.4 | addition |